Dissociation, calculated (electronic energies, gas phase; products in contact; closed-shell steps only; machine-learned potential)

(barrier, reaction energy; kcal/mol)
CNC1(Br)CN1C → CNC1=[N+](C)C1.[Br-]: 16 ± 1, 12 ± 1
CCC1(Br)CN(N)C(N)=N1 → CCC1=[N+]=C(N)N(N)C1.[Br-]: 4 ± 1, -3 ± 1
CSN1NC=CCS1 → C1=C[NH+]=NSC1.C[S-]: 36 ± 2, 26 ± 1
CC[C@]1(C)C(=O)O[C@@]1(N)Br → CCC1(C)C(=[NH2+])OC1=O.[Br-]: 36 ± 1, 4 ± 1
CC(N(C)C(=O)Br)C(C)(C)N → CC(N(C)C#[O+])C(C)(C)N.[Br-]: 62 ± 2, 60 ± 2
C[C@]12CCN[C@](Br)(SC1)S2 → CC12CC[NH+]=C(SC1)S2.[Br-]: 43 ± 1, 30 ± 1